Calculated relative energies of isomers, kcal/mol (electronic energies, gas phase; best shapes found; ±0.2 kcal/mol)

C/C=C/[CH+]CC  0.0
C[C+](C)C1CC1  0.3
[CH2+]/C=C(/C)CC  2.5
CC[CH+]C1CC1  9.6
[CH2+][C@@H]1C[C@H]1CC  12.8
C=CC(C)C[CH2+]  29.5